Calculated reactions, lowest barriers found (gas phase, no zero-point energy; reactants and products apart; closed-shell steps only; from a machine-learned potential)

{"reactant": "O=c1[nH][nH]c(=S)o1.OC1=C2CC12O", "reactions_kcal_mol": [{"product": "O=C1NNC(=S)OC12CC(O)=C2O", "barrier": -4, "reaction_energy": -56, "error": 1}]}

{"reactant": "C=CC(=C)OC.OCO", "reactions_kcal_mol": [{"product": "C=CC(C)(OC)OCO", "barrier": 48, "reaction_energy": -14, "error": 1, "type": "addition"}, {"product": "C=C(OC)C(C)OCO", "barrier": 57, "reaction_energy": -13, "error": 1, "type": "addition"}, {"product": "C/C=C(/COCO)OC", "barrier": 71, "reaction_energy": -10, "error": 2, "type": "addition"}]}

{"reactant": "OCCOC(=S)CBr", "reactions_kcal_mol": [{"product": "SC1(CBr)OCCO1", "barrier": 37, "reaction_energy": -2, "error": 1}, {"product": "C=CO.O=C(S)CBr", "barrier": 49, "reaction_energy": 9, "error": 1}, {"product": "O=C(CBr)SCCO", "barrier": 49, "reaction_energy": -13, "error": 1, "type": "[1,3] shift of a group"}, {"product": "OCCO/C(S)=C\\Br", "barrier": 62, "reaction_energy": 15, "error": 1, "type": "[1,3] hydrogen shift"}, {"product": "C=COC(=S)CBr.O", "barrier": 72, "reaction_energy": 12, "error": 1, "type": "loss of water"}, {"product": "OCCO.S=C=CBr", "barrier": 78, "reaction_energy": 35, "error": 1}, {"product": "BrCC1OCCOS1", "barrier": 84, "reaction_energy": 13, "error": 1}]}

{"reactant": "C[C@@H]1S[C@@]2(CF)C(=O)CC[C@@H]12", "reactions_kcal_mol": [{"product": "C=C[C@@H]1CCC(=O)[C@@]1(S)CF", "barrier": 57, "reaction_energy": 8, "error": 2}, {"product": "C[C@@H]1SC[C@@]2(F)C(=O)CC[C@@H]12", "barrier": 59, "reaction_energy": -11, "error": 1}, {"product": "C/C=C/CCC(=O)C(=S)CF", "barrier": 63, "reaction_energy": 25, "error": 2}, {"product": "C[C@@H]1S[C@H](CF)[C@H]1CC=C=O", "barrier": 96, "reaction_energy": 24, "error": 1}]}